Calculated reaction path (gas phase, no zero-point energy; ±0.6 kcal/mol)

C=C/C(=C\SN)CC → C/C=C(\[CH-][S+]=N)CC ([1,6] hydrogen shift)

Start (Å)
C 1.136 1.401 1.640
C 1.190 0.436 0.720
C 0.000 -0.195 0.112
C -0.933 0.469 -0.583
S -0.909 2.164 -1.049
N 0.729 2.394 -1.470
C -0.069 -1.689 0.324
C -1.281 -2.394 -0.259
H 0.191 1.825 1.949
H 2.037 1.783 2.098
H 2.152 0.013 0.449
H -1.814 -0.047 -0.944
H 1.209 2.954 -0.778
H 0.775 2.844 -2.373
H 0.844 -2.124 -0.097
H -0.010 -1.878 1.399
H -1.334 -2.262 -1.339
H -1.231 -3.461 -0.054
H -2.207 -2.014 0.174

Saddle point (Å), 25.8 kcal/mol above the start
C 1.256 1.759 1.033
C 1.164 0.377 0.745
C 0.065 -0.247 0.152
C -0.978 0.458 -0.444
S -0.970 1.983 -1.142
N 0.595 2.383 -1.372
C 0.002 -1.765 0.240
C -1.247 -2.411 -0.338
H 0.323 2.236 1.341
H 2.120 2.077 1.604
H 2.006 -0.262 0.997
H -1.944 -0.007 -0.594
H 1.214 2.266 -0.162
H 0.579 3.351 -1.696
H 0.879 -2.159 -0.279
H 0.108 -2.064 1.283
H -1.374 -2.162 -1.391
H -1.179 -3.495 -0.256
H -2.144 -2.099 0.196

Product (Å), 10.0 kcal/mol from the start
C 0.928 1.805 1.228
C 0.918 0.362 0.854
C 0.107 -0.229 -0.041
C -0.845 0.507 -0.864
S -0.600 1.819 -1.796
N 0.875 2.338 -1.702
C 0.106 -1.728 -0.223
C -1.181 -2.389 0.264
H -0.016 2.288 0.978
H 1.102 1.917 2.298
H 1.613 -0.281 1.384
H -1.839 0.114 -1.041
H 1.714 2.338 0.690
H 0.905 3.142 -2.328
H 0.261 -1.968 -1.277
H 0.955 -2.138 0.326
H -2.051 -2.030 -0.285
H -1.135 -3.469 0.130
H -1.343 -2.181 1.321

Bond lengths, start to saddle to product (Å; atoms in order): N6–H13 1.01, 1.36, 2.54; C1–H13 2.87, 1.30, 1.09


FC1=C=NC=C2C=CC12 → C#C/C=C\C=C(/F)C#N

Start (Å)
F 1.523 -0.222 -2.218
C 0.347 -0.161 -1.593
C -0.661 0.669 -1.854
N -1.630 1.134 -1.187
C -1.239 1.280 0.188
C -0.500 0.252 0.637
C 0.479 -0.131 1.650
C 1.114 -0.982 0.813
C 0.073 -0.854 -0.294
H -1.611 2.119 0.754
H 0.664 0.200 2.660
H 2.025 -1.556 0.871
H -0.569 -1.732 -0.372

Saddle point (Å), 21.9 kcal/mol above the start
F 1.515 0.114 -1.997
C 0.292 -0.254 -1.603
C -0.804 0.489 -1.926
N -1.763 1.043 -1.461
C -1.167 1.347 0.410
C -0.388 0.413 0.773
C 0.652 -0.227 1.575
C 1.089 -1.156 0.708
C 0.068 -0.905 -0.361
H -1.665 2.263 0.642
H 0.955 0.021 2.581
H 1.880 -1.887 0.760
H -0.821 -1.525 -0.329

Product (Å), -49.5 kcal/mol from the start
F 1.381 -1.193 -2.308
C 0.226 -0.641 -1.920
C -0.743 -0.538 -2.965
N -1.535 -0.450 -3.805
C -1.380 1.248 2.471
C -0.368 0.715 2.081
C 0.829 0.090 1.636
C 1.023 -0.349 0.375
C 0.028 -0.231 -0.662
H -2.271 1.715 2.811
H 1.620 -0.028 2.364
H 1.966 -0.810 0.122
H -0.932 0.208 -0.428

Bond lengths, start to saddle to product (Å; atoms in order): N4–C5 1.44, 1.99, 6.50; C6–C9 1.56, 1.80, 2.93